Loss of acetaldehyde: 12 computed examples (electronic energies, gas phase; closed-shell steps only; ±0.6 kcal/mol)

barrier in kcal/mol
CC/N=N/CC(C)O>>CC/N=N/C.CC=O  92
CCOC(C=N)(CN)N=O>>CC=O.N/C=C(\CN)N=O  51
BC(=C=O)C(C)O>>BC#CO.CC=O  50
CCOC(C=N)(CN)N=O>>CC=O.N=C/C(CN)=N/O  43
CC(O)S/C(P)=C/N>>CC=O.NCC(P)=S  41
C=C(B(C)CS)N(C)OCC>>C/N=C(/C)[B-]1(C)C[SH+]1.CC=O  34
C=CC(C)(C(C)=O)C(=O)Br>>C=C=C(C)C(=O)Br.CC=O  82
CC(O)S/C(P)=C/N>>CC=O.N/C=C(\P)S  49
C=COC(C)(CC)CN>>C/C=C(/C)CN.CC=O  50
C=COC(C)(CC)CN>>CC/C(C)=C\N.CC=O  48
C=COC(C)(CC)CN>>CC/C(C)=C/N.CC=O  46
C=COC(C)(CC)CN>>C/C=C(\C)CN.CC=O  45